Isomers, calculated energies in kcal/mol (gas phase, electronic energies; best shapes found; machine-learned potential, ±0.6 kcal/mol)

CC[C@@]1(C)[C@@H](C)CC[Si@@H]1C  0.0
CC/C(C)=C(/C)CC[SiH2]C  18.8
CC[C@]1(C)[C@H](C)[C@@H]1C[SiH2]C  25.2

CC(=C=C=O)CBr  0.0
CC1(Br)CC1=C=O  5.1
CC1=C(C(=O)Br)C1  7.3
C/C(Br)=C1/CC1=O  14.1
C=C(Br)CC#CO  21.1

N#C/C(=C/S)C(N)S  0.0
N#C/C(=C/S)C([NH3+])[S-]  16.6
N=C=C(C=S)C(N)S  19.2

C[C@@]1(S)CC(=O)[C@H](O)C1=N  0.0
CC(S)(C#N)C/C(O)=C/O  9.6
C[C@@]1(S)C[C@@](O)(C=O)C1=N  21.2

CS[SiH](F)C(C)=O  0.0
C=C(O)[SiH](F)SC  5.4
CS[C@@]1(C)O[Si@@H]1F  15.5
CS/[Si](F)=C(/C)O  32.7
C[S+]1[Si-](F)C1(C)O  35.0

BOC(C)(COC)OC(C)=O  0.0
C[BH2-]O/C(COC)=[O+]\C(C)=O  30.9
C=C(O)/[O+]=C(/COC)O[BH2-]C  51.3